Calculated reaction energies (electronic energies, gas phase; products apart; closed-shell steps only; ±0.5 kcal/mol)

# C=NC1CC=NC1
1. C1=CN2CNC1C2; reaction energy 13.3 kcal/mol
2. C1=N[C@H]2CN[C@@H]1C2; reaction energy -4.2 kcal/mol
3. C=[NH+]C1C=C[N-]C1; reaction energy 47.0 kcal/mol
4. C=CN1CC=NC1; reaction energy 4.0 kcal/mol
5. CN1[C@H]2CC=N[C@H]21; reaction energy 13.6 kcal/mol
6. [C-]#[N+]CC(C)N=C; reaction energy 14.2 kcal/mol
7. C=N[C]C/N=C\C; reaction energy 44.9 kcal/mol

---

# C=C(N)OC1=C(C)CON1
1. C=C(N)OC(=N)C(C)C=O; reaction energy -50.0 kcal/mol
2. C=C=N.CC1CONC1=O; reaction energy 0.4 kcal/mol
3. C=C(N)OC1=C(C)C[OH+][N-]1; reaction energy 45.1 kcal/mol
4. CC(=N)OC1=C(C)CON1; reaction energy -12.5 kcal/mol